Easiest reactions found, calculated (electronic energies, gas phase; products apart; closed-shell steps only; from a machine-learned potential)

**C/C(=C\CCP)C(C)Br**
* Br.C/C=C(C)\C=C/CP, barrier 49.6 ± 0.7 kcal/mol, reaction energy 20.6 ± 0.7 kcal/mol  (loss of hydrogen bromide)
* C[C@H]([C@H]1CCP1)[C@H](C)Br, barrier 72.9 ± 0.7 kcal/mol, reaction energy -4.2 ± 0.6 kcal/mol
* C[C@H]([C@H](C)Br)[C@@H]1CCP1, barrier 74.6 ± 0.7 kcal/mol, reaction energy -4.6 ± 0.6 kcal/mol
* C[C@H](Br)[C@@]1(C)CCCP1, barrier 83.0 ± 0.6 kcal/mol, reaction energy -19.6 ± 0.6 kcal/mol
**COC1=C(C)C(N)=CC1**
* COC1=CCC(N)=C1C, barrier 35.1 ± 0.6 kcal/mol, reaction energy -3.2 ± 0.6 kcal/mol  ([1,5] hydrogen shift)
* COC1C=CC(N)=C1C, barrier 36.9 ± 0.6 kcal/mol, reaction energy 6.0 ± 0.6 kcal/mol  ([1,5] hydrogen shift)
* CC1(C)C(=O)CC=C1N, barrier 50.1 ± 2.1 kcal/mol, reaction energy -22.8 ± 0.6 kcal/mol  ([1,3] shift of a group)
* COC1=C(C)C(=N)CC1, barrier 67.7 ± 0.6 kcal/mol, reaction energy -7.5 ± 0.7 kcal/mol  ([1,3] hydrogen shift)
* CO[C@]12C[C@H]1C(=N)[C@@H]2C, barrier 89.0 ± 0.7 kcal/mol, reaction energy 31.6 ± 0.6 kcal/mol
**CO[C@H](CBr)[C@H](C)Cl**
* Br.C=C(OC)C(C)Cl, barrier 61.2 ± 0.6 kcal/mol, reaction energy 15.8 ± 0.6 kcal/mol  (loss of hydrogen bromide)
* C/C=C(/CBr)OC.Cl, barrier 61.3 ± 0.6 kcal/mol, reaction energy 17.1 ± 0.6 kcal/mol  (loss of hydrogen chloride)
* C=CC(CBr)OC.Cl, barrier 61.5 ± 0.6 kcal/mol, reaction energy 21.2 ± 0.6 kcal/mol  (loss of hydrogen chloride)
* CC(Cl)/C=C/Br.CO, barrier 70.8 ± 0.6 kcal/mol, reaction energy 19.6 ± 0.6 kcal/mol  (loss of methanol)
* CC(Cl)/C=C\Br.CO, barrier 76.8 ± 0.6 kcal/mol, reaction energy 19.2 ± 0.6 kcal/mol  (loss of methanol)
* C.CC(Cl)C(=O)CBr, barrier 93.3 ± 2.1 kcal/mol, reaction energy -1.3 ± 0.6 kcal/mol  (loss of methane)
* CO[C@@H](Cl)[C@@H](C)CBr, barrier 112.6 ± 0.6 kcal/mol, reaction energy -3.6 ± 0.6 kcal/mol
**CC1(C)OCCS1**
* C=C(C)OCCS, barrier 57.0 ± 0.5 kcal/mol, reaction energy 16.1 ± 0.5 kcal/mol
* C=C(C)SCCO, barrier 67.9 ± 0.5 kcal/mol, reaction energy 13.7 ± 0.5 kcal/mol
* C1CS1.CC(C)=O, barrier 73.1 ± 0.5 kcal/mol, reaction energy 19.1 ± 0.5 kcal/mol  (loss of acetone)
* CC(C)OCC=S, barrier 73.5 ± 2.1 kcal/mol, reaction energy 21.8 ± 0.5 kcal/mol
* C=COC(C)(C)S, barrier 76.7 ± 2.1 kcal/mol, reaction energy 17.2 ± 0.5 kcal/mol
* C=CSC(C)(C)O, barrier 78.0 ± 0.5 kcal/mol, reaction energy 10.0 ± 0.5 kcal/mol
* CC1CSCCO1, barrier 88.5 ± 0.5 kcal/mol, reaction energy 1.0 ± 0.5 kcal/mol